Reactions found by calculation (gas phase, no zero-point energy; relative to separate molecules; ±0.7 kcal/mol)

C[C:1]#[C:2]N.F[C:3]1=CC=[CH:4]C1>>C[C:1]1=[C:2](N)[C@@:3]2(F)C=C[C@@H:4]1C2
formed C1–C4, C2–C3
barrier 19.6 kcal/mol, ΔE = -41.3 kcal/mol

C[C:1]#C[NH2:2].F[C:3]1=[CH:4]C=CC1>>C[C:1](=C=[NH:2])[C:3]1(F)CC=C[CH2:4]1
broken N2–H5; formed C1–C3, H5–C4
barrier 27.1 kcal/mol, ΔE = -36.8 kcal/mol

C[C:1]#[C:2]N.FC1=C[CH:3]=C[CH2:4]1>>C/[C:1](=[CH:2]\N)[CH:3]1C=C(F)[CH:4]=C1
broken C4–H5; formed C1–C3, C2–H5
barrier 35.4 kcal/mol, ΔE = -40.6 kcal/mol